Ring opening, calculated (gas phase, electronic energies; machine-learned potential)

(barrier; kcal/mol)
NC#CC1=CC(N)O1 → NC#CC(=O)/C=C/N: 8.3 ± 0.6
O=C1N=C1OCCl → O=C=N[C]OCCl: 13.7 ± 0.5
C=CC1=C(CC)N(C)C1 → C=CC(=C)/C(CC)=N/C: 30.7 ± 0.6
O=C=C1SSNC1CO → O=C=C([S-])C(CO)[NH+]=S: 31.2 ± 2.1
O=CC1NP1O → [O-]/C=C\[NH+]=P/O: 32.4 ± 2.0
CC1C=C(N)C1=C=C(N)Cl → C/C=C/C(N)=C=C=C(N)Cl: 33.4 ± 0.7
[O-]/C=C1\OC=[S+]1 → [CH]OC(=S)C=O: 38.1 ± 0.4
BrOC1=NCC1 → C=NC(=C)OBr: 39.1 ± 0.4
CC1=NCC(O)N=C1C → C=N/C(C)=C(C)\N=C\O: 40.5 ± 0.6
C=C1CC=C1OP(C)C → C=C=C(C=C)OP(C)C: 42.0 ± 0.6
C[C@@H]1C2=C(OF)[C@H]21 → C/C=C1C=C\1OF: 46.9 ± 0.5
CCC(C=O)N1CN1 → [CH2-]/[NH+]=N/C(C=O)CC: 47.0 ± 0.6
N=C1CO/C(=C\S)C1 → C=C([NH-])CC(=O)C=[SH+]: 48.2 ± 2.1